Computed barriers and reaction energies (gas phase, no zero-point energy; products apart; closed-shell steps only; from a machine-learned potential, ±0.5 kcal/mol)

CC(N([CH:2]=[CH2:1])[OH:3])=[S:4]>>CC1=[N+]([O-:3])[CH:2]([CH3:1])[S:4]1
broken O3–H5; formed C1–H5, C2–S4
reaction energy +8.4 kcal/mol   Ea = 55.6 kcal/mol

C=CN(O)C([CH3:1])=[S:2]>>C=CN(O)C(=[CH2:1])[SH:2]
broken C1–H3; formed S2–H3
reaction energy +22.5 kcal/mol   Ea = 67.0 kcal/mol

CC([N:3](O)[CH:2]=[CH2:1])=[S:4]>>C/C(=[N:3]\O)[SH:4].[CH:1]#[CH:2]
broken C1–H5, C2–N3; formed S4–H5
reaction energy +42.9 kcal/mol   Ea = 69.8 kcal/mol

ON(C=[CH2:1])C(=S)[CH3:2]>>O/[N+](=C\[CH3:1])C([S-])=[CH2:2]
broken C2–H3; formed C1–H3
reaction energy +22.1 kcal/mol   Ea = 78.4 kcal/mol

C=[CH:1][N:2](C(C)=S)[OH:3]>>C=[C:1]=[N:2]C(C)=S.[OH2:3]
broken C1–H4, N2–O3; formed O3–H4
reaction energy -3.4 kcal/mol   Ea = 83.3 kcal/mol

ON(C([CH3:3])=[S:4])[CH:2]=[CH2:1]>>ON1C(=[CH2:3])[S:4][CH2:1][CH2:2]1
broken C3–H5; formed C1–S4, C2–H5
reaction energy +3.0 kcal/mol   Ea = 85.9 kcal/mol